Calculated start, saddle point and product (gas phase, no zero-point energy; machine-learned potential, ±0.6 kcal/mol)

CC[SiH](C[SiH3])NC → C=[Si](CC)NC.[SiH4]

22
reactant, positions in Å
C -2.05 -0.28 -1.42
C -1.72 -0.34 0.07
Si 0.08 -0.03 0.46
C 0.64 1.69 -0.01
Si 1.45 2.62 1.38
N 1.05 -1.14 -0.42
C 0.88 -2.59 -0.31
H -1.78 0.68 -1.85
H -3.12 -0.44 -1.60
H -1.50 -1.04 -1.97
H -2.31 0.40 0.63
H -2.01 -1.31 0.49
H 0.23 -0.19 1.94
H -0.22 2.26 -0.37
H 1.33 1.62 -0.86
H 0.49 2.82 2.48
H 1.94 3.95 0.94
H 2.60 1.85 1.90
H 1.99 -0.87 -0.64
H 1.37 -3.01 0.57
H 1.28 -3.09 -1.20
H -0.18 -2.83 -0.26

22
transition state, 60.3 kcal/mol above the reactant
C -2.18 -0.52 -1.49
C -1.59 0.02 -0.18
Si 0.23 0.34 -0.30
C 0.94 1.88 -0.64
Si 1.14 1.83 1.75
N 1.13 -1.08 -0.43
C 0.78 -2.39 0.08
H -2.02 0.18 -2.31
H -3.25 -0.69 -1.40
H -1.71 -1.46 -1.77
H -2.07 0.97 0.09
H -1.79 -0.66 0.65
H 0.30 0.52 1.55
H 0.28 2.69 -0.94
H 1.95 1.96 -1.03
H 1.15 1.61 3.24
H 0.44 3.12 1.69
H 2.57 1.64 1.44
H 2.10 -0.98 -0.69
H 1.23 -2.60 1.05
H 1.09 -3.17 -0.62
H -0.30 -2.47 0.19

22
product, 49.0 kcal/mol relative to the reactant
C -2.24 -0.69 -1.61
C -1.56 0.07 -0.47
Si 0.26 0.40 -0.72
C 0.92 1.94 -0.97
Si 1.16 1.71 2.66
N 1.17 -1.03 -0.66
C 0.75 -2.34 -0.19
H -2.18 -0.13 -2.54
H -3.29 -0.87 -1.39
H -1.77 -1.66 -1.79
H -2.02 1.05 -0.34
H -1.70 -0.46 0.47
H 0.28 0.57 2.33
H 0.26 2.79 -1.05
H 1.98 2.14 -1.10
H 1.36 1.72 4.13
H 0.53 2.98 2.26
H 2.47 1.54 2.01
H 2.15 -0.96 -0.86
H 1.20 -2.59 0.77
H 1.02 -3.11 -0.91
H -0.33 -2.36 -0.07

Changing bonds at start, saddle and product (Å; atoms numbered as listed): Si3-H13 1.49, 1.86, 3.05; C4-Si5 1.86, 2.39, 3.64; Si5-H13 3.11, 1.56, 1.48


CC/C(S)=C(\C)C(C)O → C/C=C(/C)C(=S)CC.O (loss of water)

23
reactant, positions in Å
C -1.64 -0.54 2.28
C -1.80 -1.03 0.85
C -1.03 -0.17 -0.13
S -2.07 1.13 -0.74
C 0.26 -0.36 -0.42
C 1.07 -1.46 0.20
C 1.11 0.54 -1.30
C 1.52 1.81 -0.57
O 0.44 0.83 -2.53
H -1.95 0.50 2.37
H -0.60 -0.60 2.60
H -2.24 -1.13 2.97
H -2.86 -1.01 0.57
H -1.48 -2.07 0.76
H -1.26 1.57 -1.71
H 1.97 -1.06 0.67
H 1.40 -2.18 -0.56
H 0.53 -2.01 0.97
H 2.02 -0.03 -1.54
H 2.06 1.57 0.34
H 0.63 2.39 -0.31
H 2.17 2.42 -1.20
H 1.03 1.37 -3.06

23
transition state, 32.1 kcal/mol above the reactant
C -1.53 -0.62 2.34
C -1.81 -0.96 0.87
C -1.00 -0.07 -0.05
S -1.86 1.16 -0.88
C 0.35 -0.32 -0.24
C 0.98 -1.65 0.11
C 1.18 0.61 -0.94
C 1.32 2.04 -0.51
O 0.46 0.77 -2.61
H -1.78 0.42 2.53
H -0.48 -0.77 2.59
H -2.13 -1.24 3.00
H -2.86 -0.81 0.65
H -1.58 -2.01 0.68
H -0.48 0.99 -2.23
H 2.05 -1.54 0.31
H 0.87 -2.38 -0.70
H 0.54 -2.08 1.00
H 2.13 0.18 -1.26
H 2.01 2.05 0.33
H 0.37 2.46 -0.19
H 1.75 2.67 -1.29
H 0.76 1.60 -3.00

23
product, 0.8 kcal/mol relative to the reactant
C -1.31 -0.52 2.38
C -1.83 -0.87 0.98
C -1.05 -0.15 -0.09
S -1.79 0.88 -1.12
C 0.39 -0.45 -0.16
C 0.75 -1.91 -0.20
C 1.35 0.50 -0.15
C 1.20 1.98 -0.04
O 0.81 1.47 -3.29
H -1.39 0.55 2.56
H -0.26 -0.80 2.49
H -1.89 -1.04 3.14
H -2.88 -0.60 0.89
H -1.74 -1.94 0.82
H 0.07 1.29 -2.70
H 1.82 -2.02 -0.37
H 0.23 -2.42 -1.00
H 0.50 -2.41 0.74
H 2.37 0.14 -0.19
H 1.88 2.36 0.72
H 0.19 2.28 0.22
H 1.47 2.45 -0.99
H 0.39 1.73 -4.11

Changing bonds at start, saddle and product (Å; atoms numbered as listed): S4-H15 1.34, 1.94, 2.48; C7-O9 1.43, 1.83, 3.34; O9-H15 2.03, 1.04, 0.97


CS[C@@H](C)[C@]1(C)O[C@@H]1Br → CS[C@@H](C)C(=O)[C@@H](C)Br

20
reactant, positions in Å
C 1.35 0.26 -2.56
S -0.20 -0.13 -1.73
C 0.31 0.23 -0.02
C 0.29 1.72 0.30
C -0.59 -0.56 0.91
C -2.06 -0.27 0.87
O -0.04 -0.69 2.25
C -0.14 -1.84 1.45
Br 1.49 -2.69 0.91
H 1.19 0.07 -3.62
H 2.15 -0.39 -2.20
H 1.62 1.30 -2.43
H 1.32 -0.16 0.09
H 1.00 2.25 -0.33
H 0.57 1.87 1.35
H -0.70 2.15 0.13
H -2.59 -0.91 1.57
H -2.46 -0.45 -0.13
H -2.25 0.76 1.14
H -0.84 -2.59 1.77

20
transition state, 66.6 kcal/mol above the reactant
C 1.49 0.41 -2.38
S -0.07 -0.03 -1.60
C 0.38 0.32 0.13
C 0.25 1.80 0.46
C -0.42 -0.54 1.14
C -2.01 -0.64 0.62
O -0.43 -0.08 2.37
C -0.27 -1.97 1.13
Br 0.81 -3.02 0.07
H 1.37 0.25 -3.44
H 2.29 -0.22 -2.01
H 1.74 1.46 -2.20
H 1.42 0.00 0.25
H 0.85 2.38 -0.23
H 0.59 1.98 1.48
H -0.78 2.12 0.38
H -2.59 -1.13 1.39
H -2.17 -1.08 -0.36
H -2.24 0.42 0.62
H -0.77 -2.51 1.93

20
product, -21.8 kcal/mol relative to the reactant
C 1.31 0.35 -2.38
S -0.17 0.73 -1.43
C 0.55 0.69 0.25
C 0.94 2.06 0.75
C -0.50 0.04 1.13
C -2.19 -1.68 0.41
O -1.15 0.68 1.92
C -0.83 -1.45 1.04
Br 0.52 -2.53 0.12
H 1.03 0.39 -3.43
H 1.67 -0.65 -2.15
H 2.09 1.09 -2.20
H 1.41 0.02 0.19
H 1.66 2.51 0.07
H 1.39 1.99 1.74
H 0.07 2.71 0.82
H -2.47 -2.73 0.50
H -2.18 -1.40 -0.64
H -2.92 -1.07 0.94
H -0.81 -1.82 2.06

Bond lengths, start to saddle to product (Å; atoms in order): C5-C6 1.50, 1.68, 2.52; O7-C8 1.40, 2.27, 2.33; C6-C8 2.55, 2.25, 1.52